Calculated reactions, lowest barriers found (electronic energies, gas phase; reactants and products apart; closed-shell steps only; machine-learned potential)

Reactions of FC1CS1.NN

| product | barrier (kJ/mol) | reaction energy (kJ/mol) |
|---|---|---|
| NNCC(F)S | 170 ± 2 | -87 ± 2 |


Reactions of C/C(O)=C\CP.C=NCCCC

| product | barrier (kJ/mol) | reaction energy (kJ/mol) |
|---|---|---|
| C=C(O)C(CP)CNCCCC | 126 ± 4 | -70 ± 4 |
| CCCC/N=C/[C@@H](CP)[C@H](C)O | 409 ± 4 | -96 ± 4 |


Reactions of C1=C[SiH2]NN=1.CP/C=C/CO

| product | barrier (kJ/mol) | reaction energy (kJ/mol) |
|---|---|---|
| CP[C@@H]1[C@@H](CO)C2=C[SiH2]NN21 | -22 ± 3 | -266 ± 3 |


Reactions of CCO.NCC1CS1

| product | barrier (kJ/mol) | reaction energy (kJ/mol) |
|---|---|---|
| CC=O.NCCCS | 235 ± 2 | -30 ± 2 |


Reactions of C1O[C@@H]1[C@@H]1CS1.NO

| product | barrier (kJ/mol) | reaction energy (kJ/mol) |
|---|---|---|
| ON[C@@H](CS)[C@@H]1CO1 | 167 ± 2 | -66 ± 2 |
| [O-][NH2+]C[C@H](S)[C@@H]1CO1 | 178 ± 2 | 1 ± 2 |


Reactions of C=C(N=N)/C(O)=C/C

| product | barrier (kJ/mol) | reaction energy (kJ/mol) |
|---|---|---|
| C=C=C(O)CC.N#N | 103 ± 2 | -146 ± 2 |
| C=C([NH+]=N)/C([O-])=C/C | 151 ± 9 | 130 ± 9 |
| CC1CC(N=N)=C1O | 152 ± 2 | 8 ± 2 |
| C=C=NN.CC=C=O | 181 ± 2 | 122 ± 2 |
| C/C=C(\O)C(C)=[N+]=[N-] | 187 ± 9 | -23 ± 2 |
| C=C/C(O)=C(\C)N=N | 312 ± 3 | -35 ± 2 |


Reactions of [SiH3]C1CS1.c1cc[nH]c1

| product | barrier (kJ/mol) | reaction energy (kJ/mol) |
|---|---|---|
| C1=C[C@@H]([SiH2][C@H]2CS2)NC1 | 169 ± 3 | 1 ± 3 |
| [SiH3]C(CS)c1ccc[nH]1 | 220 ± 9 | -89 ± 3 |
| [SiH3][C@@H]1CS[C@@H]2C=C[C@H]1N2 | 220 ± 9 | -30 ± 3 |


Reactions of C=CC=C.OCC1CS1

| product | barrier (kJ/mol) | reaction energy (kJ/mol) |
|---|---|---|
| C/C=C\C[C@@H]1S[C@@H]1CO | 243 ± 9 | -90 ± 3 |
| OCC1CC=CCSC1 | 246 ± 3 | -133 ± 3 |


Reactions of CC(Cl)(C#N)CCCl

| product | barrier (kJ/mol) | reaction energy (kJ/mol) |
|---|---|---|
| C=C(C#N)CCCl.Cl | 243 ± 2 | 61 ± 2 |
| C/C(C#N)=C/CCl.Cl | 252 ± 2 | 54 ± 2 |
| C=CC(C)(Cl)C#N.Cl | 271 ± 2 | 82 ± 2 |
| C=CCl.CC(Cl)=C=N | 305 ± 2 | 222 ± 2 |
| C[C@@]1(Cl)[C]N[C@@H](Cl)C1 | 358 ± 3 | 137 ± 2 |


Reactions of C=P.FC(F)(F)C1CS1

| product | barrier (kJ/mol) | reaction energy (kJ/mol) |
|---|---|---|
| FC(F)(F)C1CCPS1 | 197 ± 9 | -239 ± 3 |


Reactions of CC[C@@]12C=NC[C@@H](N1)OC2

| product | barrier (kJ/mol) | reaction energy (kJ/mol) |
|---|---|---|
| CCC1(CO)C=NCC=N1 | 232 ± 3 | 12 ± 3 |
| C=NCC1(CC)COC=N1 | 307 ± 3 | 19 ± 3 |
| CC[C@@]12C=NC[C@@H]([NH2+]1)O[CH-]2 | 334 ± 3 | 310 ± 3 |
| CCC1=C=NCC(OC)N1 | 470 ± 3 | 222 ± 3 |


Reactions of C1CS1.C=P

| product | barrier (kJ/mol) | reaction energy (kJ/mol) |
|---|---|---|
| C=C.C=[PH]=S | 108 ± 9 | -35 ± 2 |
| C1CPSC1 | 194 ± 9 | -237 ± 2 |
| C=[PH]1CCS1 | 208 ± 9 | -72 ± 1 |
| CPC1CS1 | 279 ± 2 | -129 ± 1 |